Computed activation energies (gas phase, no zero-point energy; relative to separate molecules; closed-shell steps only)

# [SiH3]NC(=S)NCc1ccccc1
* [SiH3]/N=C(/S)NCc1ccccc1, activation energy 39 ± 1 kcal/mol
* [SiH3][NH2+]/C([S-])=N/Cc1ccccc1, activation energy 53 ± 1 kcal/mol
# C=O.N#CC(=O)C#CS
* C#N.O=C=C=C(S)C=O, activation energy 64 ± 1 kcal/mol
# S=C(NCl)Nc1ccc(Cl)cc1
* S/C(=N/Cl)Nc1ccc(Cl)cc1, activation energy 32 ± 1 kcal/mol
* S/C(=N/c1ccc(Cl)cc1)NCl, activation energy 37 ± 1 kcal/mol
* [S-]/C(=N\c1ccc(Cl)cc1)[NH2+]Cl, activation energy 43 ± 1 kcal/mol
* S=C(/N=C1\C=CC(Cl)=CC1)NCl, activation energy 87 ± 1 kcal/mol
# CC(C)[C@]1(C)[C@@H]2C[C@@H]21
* C=C/C=C(/C)C(C)C, activation energy 63 ± 2 kcal/mol
# C#CCNC(=S)NC(F)(F)F
* C#CCN/C(S)=N\C(F)(F)F, activation energy 36 ± 1 kcal/mol
* C=C=CSC(=N)NC(F)(F)F, activation energy 43 ± 1 kcal/mol
* C#CC/N=C(/S)NC(F)(F)F, activation energy 43 ± 1 kcal/mol
* C#CC[NH2+]/C([S-])=N/C(F)(F)F, activation energy 46 ± 1 kcal/mol
* C#CCN=C=S.NC(F)(F)F, activation energy 52 ± 1 kcal/mol
* C=C1C[NH+]1/C([S-])=N/C(F)(F)F, activation energy 59 ± 1 kcal/mol
* C#CCNC(=S)N=C(F)F.F, activation energy 64 ± 1 kcal/mol
* FC(F)(F)NC1=NCC=CS1, activation energy 77 ± 1 kcal/mol
# N=C1C=NO1
* N=C=CN=O, activation energy 26 ± 1 kcal/mol
* C#N.N=C=O, activation energy 30 ± 2 kcal/mol
* [C-]#[N+]OC=N, activation energy 76 ± 1 kcal/mol
# C=C1OCC1(C)SCC
* CC1=C(C)OC1.CC=S, activation energy 47 ± 1 kcal/mol
* C=C.C=C1OCC1(C)S, activation energy 77 ± 1 kcal/mol
* C#CC(C)(CO)SCC, activation energy 88 ± 1 kcal/mol
# CSNC(=S)Nc1ccncc1
* CSN/C(S)=N\c1ccncc1, activation energy 38 ± 1 kcal/mol
* CS/N=C(/S)Nc1ccncc1, activation energy 45 ± 1 kcal/mol
* CS[NH2+]/C([S-])=N/c1ccncc1, activation energy 48 ± 1 kcal/mol
* CS/N=C(\[S-])[NH2+]c1ccncc1, activation energy 51 ± 1 kcal/mol
* C=S.NC(=S)Nc1ccncc1, activation energy 73 ± 1 kcal/mol
* CSNC(=S)/N=C1\C=CN=CC1, activation energy 81 ± 1 kcal/mol